Loss of water, calculated barrier (electronic energies, gas phase; relative to separate molecules; closed-shell steps only)

(barrier; kcal/mol)
CO/C(N)=N/C(O)CS>>COC(=N)/N=C\CS.O  36.7 ± 0.6
CC(=O)O.COO>>C=O.CC(=O)O.O  54.4 ± 0.3
CC[C@](C)(S)[C@@H](N)O>>CCC(C)(S)C=N.O  59.4 ± 0.6
N=CC(N)(O)N=O>>N=CC(=N)N=O.O  61.3 ± 0.5
CC(CCNO)N=C=O>>CC(CC=N)N=C=O.O  61.4 ± 0.6
COC(=O)CC(=O)O>>COC(=O)C=C=O.O  74.1 ± 0.3
C[C@H]1NO[C@@]1(Br)[C@H](C)O>>C=C[C@]1(Br)ON[C@@H]1C.O  78.0 ± 0.6
OC/C=C\CO>>C=C=CCO.O  78.9 ± 0.2
COCCC(=O)O>>O.O=C1CCOC1  84.1 ± 0.3
COC/C=C/CO>>C=C/C=C/OC.O  84.2 ± 0.3